Calculated reactions, lowest barriers found (gas phase, no zero-point energy; products apart; from a machine-learned potential)

{"reactant": "C[C@@H]1[C@@H](S)NC1(C)C", "reactions_kcal_mol": [{"product": "C[C@@H]1[C@@H]([S-])[NH2+]C1(C)C", "barrier": 29.5, "reaction_energy": 15.3, "error": 0.6, "type": "[1,3] hydrogen shift"}, {"product": "CC=C(C)C.N=CS", "barrier": 61.1, "reaction_energy": 13.9, "error": 2.1, "type": "retro-[2+2] cycloaddition"}, {"product": "CCC(C)(C)NC=S", "barrier": 69.8, "reaction_energy": -16.7, "error": 0.6}]}


{"reactant": "CC(=O)OC(C=O)Cc1ccncc1", "reactions_kcal_mol": [{"product": "CC(=O)O.O=C/C=C/c1ccncc1", "barrier": 50.5, "reaction_energy": 9.4, "error": 1.0, "type": "loss of acetic acid"}, {"product": "CC(=O)O.O=C/C=C\\c1ccncc1", "barrier": 53.5, "reaction_energy": 13.1, "error": 1.0, "type": "loss of acetic acid"}, {"product": "C=C1C=CN=CC1O/C=C/OC(C)=O", "barrier": 65.2, "reaction_energy": 54.1, "error": 1.0, "type": "[3,3] sigmatropic shift"}, {"product": "C=C(O)OC(C=O)Cc1ccncc1", "barrier": 76.8, "reaction_energy": 27.7, "error": 1.0, "type": "[1,3] hydrogen shift"}]}